Partners for C#CCF: lowest computed barriers found (gas phase, electronic energies; reactants and products apart)

| partner | products | barrier (kcal/mol) | reaction energy (kcal/mol) |
|---|---|---|---|
| dimethylamine | C=C=CN(C)C.F | 16.6 ± 0.5 | -15.1 ± 0.5 |
| isoprene | CC1=CCC(CF)=CC1 | 22.6 ± 0.6 | -63.1 ± 0.6 |
| phenol | C=C(CF)C1C=CC=CC1=O | 32.5 ± 0.8 | -21.2 ± 0.8 |
| ethanol | CCO/C=C/CF | 44.3 ± 0.5 | -36.3 ± 0.5 |
| phosphoric acid | C=C(CF)OP(=O)(O)O | 47.8 ± 0.6 | -30.0 ± 0.6 |
| hydrogen sulfide | C=C(S)CF | 50.8 ± 0.3 | -36.8 ± 0.3 |